Addition: 15 computed examples (gas phase, no zero-point energy; relative to separate molecules; closed-shell steps only)

(barrier, reaction energy; kcal/mol)
- BO.FCc1ccco1 → OB[C@H]1C=C[C@H](CF)O1: 34.5 ± 0.6, -13.8 ± 0.6
- C=P.O=Cc1ccncc1 → O=C(CP)c1ccncc1: 40.2 ± 0.7, -30.8 ± 0.7
- CN(C)C=O.P → CN(C)C(O)P: 45.2 ± 0.5, 6.0 ± 0.4
- B.CP(C)c1ccco1 → BC1CC=C(P(C)C)O1: 0.9 ± 0.6, -13.3 ± 0.6
- P.c1ccoc1 → PC1C=CCO1: 43.3 ± 0.4, -2.1 ± 0.4
- COc1ccco1.c1cc[nH]c1 → C1=CC(COc2ccco2)NC1: 69.1 ± 0.8, 4.5 ± 0.8
- CS.O=CO → OC(O)CS: 78.6 ± 0.4, -4.0 ± 0.3
- C#[N+][O-].CSc1ccco1 → C=NOc1ccc(SC)o1: 41.8 ± 2.1, -22.9 ± 0.7
- C=C(C)C=O.[SiH4] → CC(C)([SiH3])C=O: 48.2 ± 0.4, -25.8 ± 0.4
- O=Cc1ccncc1.[SiH4] → [SiH3]O/C=C1/C=CN=CC1: 40.6 ± 0.7, -14.6 ± 0.6
- C=CC(=C)C.O=CCO → C=CC(C)(C)O/C=C\O: 33.3 ± 0.4, -7.8 ± 0.4
- C=Cc1ccco1.S → SC/C=C1/CC=CO1: 53.4 ± 0.6, -1.9 ± 0.6
- FCc1ccco1.c1cc[nH]c1 → FC[C@H]1OC=C[C@@H]1[C@H]1C=CN=C1: 53.4 ± 0.8, 11.0 ± 0.8
- FC(F)(F)c1ccco1.c1ccoc1 → FC(F)(F)c1occc1C1C=CCO1: 57.5 ± 1.0, -3.5 ± 1.0
- C=CO.CCc1ccco1 → CCC1(CC=O)CC=CO1: 33.9 ± 0.4, -14.6 ± 0.4